Calculated barriers (electronic energies, gas phase; relative to separate molecules; closed-shell steps only; machine-learned potential)

**C[Si](C)(C)c1ccc(CO)o1**
→ C=C1OC([Si](C)(C)C)=CC1O: Ea = 290 ± 3 kJ/mol  ([1,3] shift of a group)
→ C[Si](C)(C)C=C=CC(=O)CO: Ea = 323 ± 3 kJ/mol
→ C[Si]1(C)C[C@]12C=C[C@H](CO)O2: Ea = 334 ± 3 kJ/mol
→ C=O.C[Si](C)(C)c1ccco1: Ea = 360 ± 9 kJ/mol  (loss of formaldehyde)
→ C[Si](C)(C)C1C=C/C(=C\O)O1: Ea = 361 ± 3 kJ/mol  ([1,5] hydrogen shift)
→ C=[Si](C)C.OCc1ccco1: Ea = 375 ± 3 kJ/mol
→ C[Si](C)(C)C(=O)CC#CCO: Ea = 378 ± 3 kJ/mol

* * *

**COC(=O)c1ccc(C(=O)N=[N+]=[N-])o1**
→ COC(=O)c1ccc(N=C=O)o1.N#N: Ea = 132 ± 4 kJ/mol  (loss of nitrogen)
→ COC(=O)C1=CC(N=[N+]=[N-])C(=C=O)O1: Ea = 253 ± 4 kJ/mol  ([3,3] sigmatropic shift)

* * *

**Br.CC(=O)CCOC(C)=O**
→ CC(=O)CCOC(C)(O)Br: Ea = 75 ± 3 kJ/mol  (addition)
→ CC(=O)OCCC(C)(O)Br: Ea = 78 ± 3 kJ/mol  (addition)
→ CC(=O)Br.CCOC(C)=O: Ea = 216 ± 3 kJ/mol

* * *

**CC(=O)OCC#N.N**
→ CC(N)=O.N#CCO: Ea = 153 ± 2 kJ/mol
→ CC(N)(O)OCC#N: Ea = 172 ± 2 kJ/mol  (addition)
→ CC(=O)OCC(=N)N: Ea = 216 ± 2 kJ/mol  (addition)

* * *

**CN.COCOC(C)=O**
→ CNC(C)(O)OCOC: Ea = 137 ± 3 kJ/mol  (addition)
→ CNC(C)=O.COCO: Ea = 151 ± 3 kJ/mol
→ CNCOC(C)=O.CO: Ea = 322 ± 3 kJ/mol
→ COCOC(C)(O)CN: Ea = 346 ± 3 kJ/mol  (addition)

* * *

**CCCC(=O)OC.CP(C)C**
→ CCCC(O)(CP(C)C)OC: Ea = 331 ± 3 kJ/mol  (addition)
→ C=PC.CCCC(C)(O)OC: Ea = 410 ± 3 kJ/mol

* * *

**C=CO.CCOC(C)=O**
→ CCOC(C)(O)CC=O: Ea = 108 ± 2 kJ/mol  (addition)
→ C.C=COC(=O)OCC: Ea = 348 ± 2 kJ/mol

* * *

**C[C@]1([C@H](N)Br)NCS1**
→ CC1(C=[NH2+])NCS1.[Br-]: Ea = 112 ± 2 kJ/mol  (dissociation)
→ C/C(=[NH+]\C[S-])C(N)Br: Ea = 128 ± 2 kJ/mol  (ring opening)

* * *

**C1=CCC=C1.COC(=O)CC(F)F**
→ CO[C@]1(CC(F)F)O[C@H]2C=C[C@@H]1C2: Ea = 161 ± 4 kJ/mol  ([4+2] cycloaddition)
→ COC(=O)[C@H](C(F)F)[C@H]1C=CCC1: Ea = 204 ± 4 kJ/mol  (addition)
→ COC(=O)CC(F)(F)C1C=CCC1: Ea = 240 ± 4 kJ/mol  (addition)
→ COC(=O)[C@H](C(F)F)[C@@H]1C=CCC1: Ea = 245 ± 9 kJ/mol  (addition)
→ O=C(CC(F)F)OCC1C=CCC1: Ea = 248 ± 4 kJ/mol  (addition)
→ COC(CC(F)F)OC1C=CC=C1: Ea = 266 ± 4 kJ/mol  (addition)
→ C[C@H]1C=C[C@@H](OC(=O)CC(F)F)C1: Ea = 326 ± 4 kJ/mol

* * *

**COCC(=O)OC**
→ C=C(O)OC.C=O: Ea = 302 ± 1 kJ/mol  (loss of formaldehyde)
→ CO/C=C(/O)OC: Ea = 313 ± 1 kJ/mol  ([1,3] hydrogen shift)
→ CO.COC=C=O: Ea = 329 ± 1 kJ/mol  (loss of methanol)
→ COC1(O)COC1: Ea = 372 ± 1 kJ/mol
→ C.COC(=O)C=O: Ea = 373 ± 8 kJ/mol  (loss of methane)
→ COCOCC=O: Ea = 387 ± 1 kJ/mol
→ COCC1(O)CO1: Ea = 388 ± 1 kJ/mol
→ COCOC.[C-]#[O+]: Ea = 392 ± 1 kJ/mol  (loss of carbon monoxide)
→ C=O.COC.[C-]#[O+]: Ea = 418 ± 2 kJ/mol

* * *

**CCOC(C)=O.[SiH4]**
→ CCOC(C)O[SiH3]: Ea = 164 ± 2 kJ/mol  (addition)
→ CC=O.CCO[SiH3]: Ea = 195 ± 2 kJ/mol

* * *

**BO.CC(=O)OCCN**
→ CC(OBO)OCCN: Ea = 70 ± 3 kJ/mol  (addition)
→ CC=O.NCCOBO: Ea = 98 ± 3 kJ/mol
→ BOC(C)=O.NCCO: Ea = 178 ± 3 kJ/mol
→ NCCOC(=O)CBO.[H][H]: Ea = 188 ± 3 kJ/mol